Substituent effects on [R]C1=CCC1 with phenol (addition), calculated (electronic energies, gas phase; relative to separate molecules; lowest routes found; ±1 kcal/mol)

R = silyl: Oc1ccccc1.[SiH3]C1=CCC1 → O=C1C=CC=CC1C1([SiH3])CCC1

barrier, kcal/mol
OB(O)C1=CCC1.Oc1ccccc1 → O=C1C=CC=CC1C1(B(O)O)CCC1: 30
C1=C(c2cccs2)CC1.Oc1ccccc1 → O=C1C=CC=CC1C1(c2cccs2)CCC1: 31
Oc1ccccc1.SC1=CCC1 → O=C1C=CC=CC1C1(S)CCC1: 31
ClCC1=CCC1.Oc1ccccc1 → O=C1C=CC=CC1C1(CCl)CCC1: 33
C#CCC1=CCC1.Oc1ccccc1 → C#CCC1(C2C=CC=CC2=O)CCC1: 33
CP(C)C1=CCC1.Oc1ccccc1 → CP(C)C1(C2C=CC=CC2=O)CCC1: 33
Oc1ccccc1.[SiH3]C1=CCC1 → O=C1C=CC=CC1C1([SiH3])CCC1: 33
N#CCC1=CCC1.Oc1ccccc1 → N#CCC1(C2C=CC=CC2=O)CCC1: 33
FC(F)C1=CCC1.Oc1ccccc1 → O=C1C=CC=CC1C1(C(F)F)CCC1: 34
FC1=CCC1.Oc1ccccc1 → O=C1C=CC=CC1C1(F)CCC1: 34
FC(F)(F)C1=CCC1.Oc1ccccc1 → O=C1C=CC=CC1C1(C(F)(F)F)CCC1: 37